Computed reactions, easiest found (gas phase, no zero-point energy; relative to separate molecules; products in contact; closed-shell steps only)

COCCN=C=S.c1ccoc1
- COCCN1C(=S)[C@@H]2C=C[C@H]1O2: activation energy 32.5 ± 0.9 kcal/mol   ΔE = +3.3 ± 0.8 kcal/mol  ([4+2] cycloaddition)
- COC/C=N\C(=S)C1CC=CO1: activation energy 48.2 ± 0.8 kcal/mol   ΔE = +10.0 ± 0.8 kcal/mol  (addition)
- COC/C=N/C(=S)C1C=COC1: activation energy 50.6 ± 0.8 kcal/mol   ΔE = +10.3 ± 0.8 kcal/mol  (addition)

---

CN=C=S.c1ccoc1
- C/N=C1/S[C@@H]2C=C[C@H]1O2: activation energy 30.4 ± 0.7 kcal/mol   ΔE = +9.2 ± 0.6 kcal/mol  ([4+2] cycloaddition)
- CN1C(=S)[C@@H]2C=C[C@H]1O2: activation energy 31.6 ± 0.7 kcal/mol   ΔE = +3.8 ± 0.6 kcal/mol  ([4+2] cycloaddition)
- C=NC(=S)C1C=COC1: activation energy 50.0 ± 0.6 kcal/mol   ΔE = +11.3 ± 0.7 kcal/mol  (addition)
- C=NC(=S)C1CC=CO1: activation energy 50.6 ± 0.6 kcal/mol   ΔE = +11.0 ± 0.6 kcal/mol  (addition)
- C/N=C(/S)c1ccoc1: activation energy 57.9 ± 0.7 kcal/mol   ΔE = -4.3 ± 0.6 kcal/mol  (addition)

---

COCCN=C=S.NN
- COCC/N=C/[S-].N=[NH2+]: activation energy 59.0 ± 2.1 kcal/mol   ΔE = +52.2 ± 2.1 kcal/mol  (hydrogen transfer between molecules)

---

COC(=O)CN=C=S.NN
- COC(O)(CN=C=S)NN: activation energy 35.4 ± 0.7 kcal/mol   ΔE = -5.4 ± 0.7 kcal/mol  (addition)

---

CS(=O)(=O)CN=C=S.NN
- CS(=O)(O)(CN=C=S)NN: activation energy 51.5 ± 0.7 kcal/mol   ΔE = +41.5 ± 0.7 kcal/mol  (addition)
- CS(=O)(=O)C/N=[C-]/S[NH2+]N: activation energy 54.7 ± 0.7 kcal/mol   ΔE = +50.5 ± 0.7 kcal/mol  (addition)

---

NN.S=C=NCS
- NN/C(S)=N\CS: activation energy 31.9 ± 0.5 kcal/mol   ΔE = -5.9 ± 0.5 kcal/mol  (addition)
- NNN([C]S)CS: activation energy 70.7 ± 0.5 kcal/mol   ΔE = +41.3 ± 0.5 kcal/mol  (addition)

---

CCN=C=S.NN
- CC/N=C(/S)NN: activation energy 33.2 ± 0.5 kcal/mol   ΔE = -2.4 ± 0.5 kcal/mol  (addition)

---

NN.S=C=NCC1CCC1
- CCCC(CN=C=S)NN: activation energy 75.2 ± 2.1 kcal/mol   ΔE = -23.7 ± 0.7 kcal/mol
- CCC(CN=C=S)CNN: activation energy 81.8 ± 0.7 kcal/mol   ΔE = -23.3 ± 0.7 kcal/mol